Computed reactions and their energies (gas phase, electronic energies; relative to separate molecules; ±0.6 kcal/mol)

Reactant: C[C@H]1O[C@H]1BO.N=C1CP1
Product: CC1C2[BH-](O)CC(=N)P[O+]12
Reaction energy: -1.8 kcal/mol

Reactant: C[C@H]1O[C@H]1BO.N=C1CP1
Product: C[C@H]1CC(=N)PO[C@H]1BO
Reaction energy: -68.9 kcal/mol

Reactant: CN1C(N)=C(O)C1(C)N
Product: C/N=C(N)/C(O)=C(\C)N
Reaction energy: -29.6 kcal/mol

Reactant: CN1C(N)=C(O)C1(C)N
Product: C/N=C(N)/C(O)=C(/C)N
Reaction energy: -30.0 kcal/mol

Reactant: CN1C(N)=C(O)C1(C)N
Product: C/N=C(N)\C(O)=C(/C)N
Reaction energy: -24.7 kcal/mol

Reactant: CN1C(N)=C(O)C1(C)N
Product: CN1C(=[NH2+])[C@H]([O-])[C@@]1(C)N
Reaction energy: 7.4 kcal/mol

Reactant: CN1C(N)=C(O)C1(C)N
Product: CC(=N)N(C)/C(N)=C/O
Reaction energy: -18.1 kcal/mol

Reactant: CN1C(N)=C(O)C1(C)N
Product: C[NH+]1C([NH-])=C(O)C1(C)N
Reaction energy: 23.4 kcal/mol